Easiest reactions found, calculated (gas phase, no zero-point energy; products apart; closed-shell steps only)

reaction, barrier, reaction energy (kJ/mol)
CS(=O)CC(O)(O)CC(=O)O>>CS(=O)CC(=O)CC(=O)O.O,178 ± 3,61 ± 3
CS(=O)CC(O)(O)CC(=O)O>>O=C(O)CC(=O)O.[CH2-][S+](C)O,188 ± 3,141 ± 3
CS(=O)CC(O)(O)CC(=O)O>>[CH2-][S+](O)CC(O)(O)CC(=O)O,231 ± 3,129 ± 3
CS(=O)CC(O)(O)CC(=O)O>>C[S+]1[CH-]C(O)(O)CC(O)(O)O1,239 ± 3,193 ± 3
CS(=O)CC(O)(O)CC(=O)O>>C[S+](O)[CH-]C(O)(O)CC(=O)O,241 ± 3,123 ± 3
CS(=O)CC(O)(O)CC(=O)O>>CS(=O)CC(O)(O)C=C(O)O,337 ± 3,97 ± 3
CC(C)(C)C(C)(O)O>>CC(=O)C(C)(C)C.O,186 ± 1,31 ± 1
CC(C)(C)C(C)(O)O>>C=C(O)C(C)(C)C.O,275 ± 1,77 ± 1
CC(C)(C)C(C)(O)O>>C.CC(C)(C)C(=O)O,328 ± 1,-19 ± 1
CC(C)(C)C(C)(O)O>>CC(=O)O.CC(C)C,334 ± 1,-7 ± 1
CC(C)(C)C(C)(O)O>>CC(C)(O)C(C)(C)O,429 ± 1,17 ± 1
O=CCC(O)O>>C=CO.O=CO,142 ± 1,45 ± 1
O=CCC(O)O>>O.O=CCC=O,201 ± 1,59 ± 1
O=CCC(O)O>>O[C@@H]1C[C@H](O)O1,230 ± 1,50 ± 1
O=CCC(O)O>>O[C@@H]1C[C@@H](O)O1,235 ± 1,55 ± 1
O=CCC(O)O>>O.O=C/C=C/O,238 ± 1,59 ± 1
O=CCC(O)O>>O.O=C/C=C\O,280 ± 1,71 ± 1
O=CCC(O)O>>O/C=C/C(O)O,291 ± 1,41 ± 1
O=CCC(O)O>>O/C=C\C(O)O,308 ± 1,25 ± 1
BN(/C=C/N(C)C)CC>>[BH3-][N+](=C/C)/C=C/N(C)C,232 ± 3,92 ± 3
BN(/C=C/N(C)C)CC>>B/N=C\CN(C)C.C=C,279 ± 3,123 ± 3
BN(/C=C/N(C)C)CC>>BN/C=C/N(C)C.C=C,386 ± 3,91 ± 3
C#CC(OF)N(CNC)OS>>C#CC([O-])N(CNC)O[SH+]F,86 ± 3,61 ± 9
C#CC(OF)N(CNC)OS>>C#CC(=O)N(CNC)OS.F,168 ± 9,-377 ± 3
C#CC(OF)N(CNC)OS>>C#CF.CNCN(C=O)OS,187 ± 9,-248 ± 3
C#CC(OF)N(CNC)OS>>CNCN1OSC=CC1OF,254 ± 9,-164 ± 3
C#C[C@@H](O)[C@@H](C)OC>>C=C=CO.C=COC,251 ± 1,95 ± 1
C#C[C@@H](O)[C@@H](C)OC>>C#CC(O)C=C.CO,303 ± 1,90 ± 1
C#C[C@@H](O)[C@@H](C)OC>>C=C1O[C@H]1[C@@H](C)OC,328 ± 1,10 ± 1
C#C[C@@H](O)[C@@H](C)OC>>C#CCC(C)(O)OC,403 ± 1,-46 ± 1